Easiest reactions found, calculated (gas phase, no zero-point energy; products apart; closed-shell steps only; machine-learned potential)

reaction, barrier, reaction energy (kcal/mol)
N#CC1(CCl)COC1>>C=C(C#N)CCl.C=O,56.2 ± 2.1,+8.2 ± 0.6
N#CC1(CCl)COC1>>N#CC1(Cl)CCOC1,72.0 ± 0.6,-16.1 ± 0.6
N#CC1(CCl)COC1>>CO/C=C(/C#N)CCl,73.2 ± 2.1,-6.5 ± 0.6
N#CC1(CCl)COC1>>N#CCC1(CCl)CO1,97.9 ± 0.7,-1.8 ± 0.6